Calculated reaction energies (gas phase, no zero-point energy; reactants and products apart; from a machine-learned potential, ±0.7 kcal/mol)

reactant: CC[C@@]1(O)CP[C@@H](OC)C1
product: CCC1(O)CC=PC1.CO
reaction energy: 12 kcal/mol

reactant: CC[C@@]1(O)CP[C@@H](OC)C1
product: CCC(=O)CC(OC)PC
reaction energy: 5 kcal/mol

reactant: CC[C@@]1(O)CP[C@@H](OC)C1
product: CCC(=O)CPC(C)OC
reaction energy: 5 kcal/mol

reactant: CC[C@@]1(O)CP[C@@H](OC)C1
product: CC.COC1CC(=O)CP1
reaction energy: 10 kcal/mol

reactant: NCC1=NOC(F)=C(N)C1
product: C=C(N)C(=O)F.N#CCN
reaction energy: -37 kcal/mol

reactant: NCC1=NOC(F)=C(N)C1
product: N/C=C1\CC(N)=C(F)ON1
reaction energy: 10 kcal/mol

reactant: NCC1=NOC(F)=C(N)C1
product: NC[C@@H]1C=C(N)[C@]2(F)ON12
reaction energy: 7 kcal/mol

reactant: NCC1=NOC(F)=C(N)C1
product: N=C1C[C@@H](CN)N2O[C@@]12F
reaction energy: 4 kcal/mol

reactant: C=C([SiH3])C=S.OOC1=CCC1
product: O/[O+]=C1/CCC1C/C([SiH3])=C\[S-]
reaction energy: 19 kcal/mol

reactant: C=C([SiH3])C=S.OOC1=CCC1
product: C=C([SiH3])CSC1(OO)C=CC1
reaction energy: -15 kcal/mol

reactant: C=C([SiH3])C=S.OOC1=CCC1
product: C[C@@]([SiH3])(C=S)[C@@H]1CC=C1OO
reaction energy: -21 kcal/mol

reactant: C=C1CCC1=N.CC1=CN=NC1
product: C[C@@]12C=NN(C1)[C@]1(CCC1=N)C2
reaction energy: -22 kcal/mol

reactant: C=C1CCC1=N.CC1=CN=NC1
product: C[C@@]12C=NN(C[C@]13CCC3=N)C2
reaction energy: -22 kcal/mol

reactant: C=C1CCC1=N.CC1=CN=NC1
product: CC1=CCC1=N.Cc1cn[nH]c1
reaction energy: -27 kcal/mol

reactant: C=C1CCC1=N.CC1=CN=NC1
product: C=C1CC([NH+]2CC(C)=C[N-]2)C1=N
reaction energy: 17 kcal/mol

reactant: C[N+](C)=C1CC1[N+](=O)[O-]
product: CN(C)C1=CC1[N+](=O)O
reaction energy: 24 kcal/mol

reactant: C[N+](C)=C1CC1[N+](=O)[O-]
product: CN(C)C1=C([N+](=O)O)C1
reaction energy: 12 kcal/mol

reactant: C[N+](C)=C1CC1[N+](=O)[O-]
product: C=C(C=[N+](C)C)[N+](=O)[O-]
reaction energy: -18 kcal/mol

reactant: C/C=C(\P)ONC
product: C=N.CCC(=O)P
reaction energy: -29 kcal/mol

reactant: C/C(CN)=C(/S)NN
product: C/C(CN)=C(/[S-])[NH2+]N
reaction energy: 14 kcal/mol

reactant: C/C=C1\OC(C)(C)NCS1
product: CCC(=O)SCN=C(C)C
reaction energy: -6 kcal/mol

reactant: C/C=C1\OC(C)(C)NCS1
product: C=NC(C)(C)OC(=S)CC
reaction energy: 7 kcal/mol